[1,4] shift of a group: 6 computed examples (electronic energies, gas phase; closed-shell steps only)

barrier in kcal/mol
CC#C/N=C(/O)[SiH3] → CC([SiH3])=C=N[C]O: 50.9 ± 0.5
COC(=O)C([O-])C(C)=O → COC(C(C)=O)C(=O)[O-]: 38.3 ± 0.4
O=C(CS)C([O-])c1ccncc1 → C=C([O-])C(OS)c1ccncc1: 47.9 ± 0.8
CCCC(=O)C[O-] → C=C([O-])COCC: 67.9 ± 0.3
COCC([O-])C(=O)CC(F)(F)F → COC(C[O-])C(=O)CC(F)(F)F: 54.6 ± 0.9
CC(C)(C)CC(=O)C[O-] → C=C([O-])COC(C)(C)C: 70.3 ± 0.4